Lowest calculated barriers found (gas phase, electronic energies; reactants and products apart; closed-shell steps only; machine-learned potential)

reaction, reaction energy, barrier (kcal/mol)
CCC(C)OC=O>>C=CCC.O=CO,+19.5 ± 0.3,51.6 ± 0.3
CCC(C)OC=O>>C/C=C\C.O=CO,+18.1 ± 0.3,52.2 ± 0.3
CCC(C)OC=O>>CCC(C)O.[C-]#[O+],+13.2 ± 0.3,72.6 ± 0.3
CCC(C)OC=O>>CCCC.O=C=O,-15.4 ± 0.3,78.6 ± 0.3
CCC(C)OC=O>>C[C@H]1CC[C@H](O)O1,+5.2 ± 0.3,87.2 ± 0.3
CCC(C)OC=O>>CCC(C)=O.[CH]O,+85.0 ± 0.3,107.4 ± 0.4
C#CC1CN(O)B1C>>C#CC1CN1B(C)O,-55.8 ± 0.6,59.5 ± 0.6
C#CC1CN(O)B1C>>C=BN(O)CC=C=C,+29.9 ± 0.6,60.5 ± 0.6
C#CC1CN(O)B1C>>C#CC1C[NH+]2O[B-]12C,-3.1 ± 0.6,61.5 ± 0.6
C=C(O)NCN>>C=C([O-])[NH2+]CN,+18.5 ± 0.4,39.1 ± 0.4
C=C(O)NCN>>C=N.CC(=N)O,+6.9 ± 0.4,40.8 ± 0.4
C=C(O)NCN>>C=C(O)[N-]C[NH3+],+45.7 ± 0.4,51.5 ± 0.4
C=C(O)NCN>>C/C(O)=N/CN,-12.9 ± 0.4,59.5 ± 0.4
C=C(O)NCN>>C=C=NCN.O,+23.0 ± 0.4,66.8 ± 0.4
C/C=C1\CCOC1CBr>>Br.C=C1OCC/C1=C\C,+14.1 ± 0.6,59.7 ± 0.7
C/C=C1\CCOC1CBr>>CC/C(=C\CBr)CC=O,-0.2 ± 0.6,76.6 ± 2.1
C/C=C1\CCOC1CBr>>C=C/C(=C\C)C(O)CBr,+7.3 ± 0.6,85.1 ± 0.6
C/C=C1\CCOC1CBr>>C/C=C(\CC)C(=O)CBr,-6.6 ± 0.6,90.2 ± 2.1
CC1=CC(F)C1.NC/C(Cl)=C\O>>C[C@@]1([C@](Cl)(C=O)CN)C[C@@H](F)C1,-30.8 ± 0.8,33.2 ± 0.8
CC1=CC(F)C1.NC/C(Cl)=C\O>>C[C@H]1C[C@@H](F)[C@@H]1[C@](Cl)(C=O)CN,-35.0 ± 0.8,33.4 ± 0.8
CC1=CC(F)C1.NC/C(Cl)=C\O>>C[C@H]1C[C@@H](F)[C@@H]1[C@@](Cl)(C=O)CN,-35.2 ± 0.8,35.2 ± 0.8
CC1=CC(F)C1.NC/C(Cl)=C\O>>CC1=C[C@H](F)[C@@H]1[C@@H](O)[C@@H](Cl)CN,-23.8 ± 0.8,41.1 ± 0.8
CC1=CC(F)C1.NC/C(Cl)=C\O>>C[C@@]1(O/C=C(/Cl)CN)C[C@@H](F)C1,-14.6 ± 0.8,50.1 ± 0.8
CC1=CC(F)C1.NC/C(Cl)=C\O>>C[C@H]1C[C@@H](F)[C@@H]1O/C=C(/Cl)CN,-15.8 ± 0.8,71.3 ± 0.9
CC1=C2SC12C.CO/C=C/N=S>>CO[C@H](/C=N\S)CC1=C2S[C@]12C,-25.9 ± 2.2,31.5 ± 2.2
C/C=N\[C@]1(CC)C[C@H]1C>>C=C(C)/C(CC)=N\CC,-9.7 ± 0.6,49.1 ± 0.6
CN/C(C)=C(\F)C(C)C=O>>C=C(NC)[C@]1(F)[C@@H](C)[C@@H]1O,+16.4 ± 0.7,41.1 ± 0.7
CN/C(C)=C(\F)C(C)C=O>>CN[C@]1(C)OC=C(C)[C@@H]1F,-8.9 ± 0.7,58.7 ± 0.7
CN/C(C)=C(\F)C(C)C=O>>C=C(NC)/C(F)=C/C.C=O,+25.7 ± 0.7,62.6 ± 0.7
CN/C(C)=C(\F)C(C)C=O>>CN/C(C)=C(F)/C(C)=C/O,+4.5 ± 0.7,71.0 ± 0.7
CN/C(C)=C(\F)C(C)C=O>>C.CN=C=C(F)C(C)C=O,+32.9 ± 0.7,105.8 ± 2.1
C=C/C(Br)=C(/O)Br>>Br.C=CC(Br)=C=O,+16.7 ± 0.5,50.7 ± 0.5
NCN(CN)CC=O>>NCN1CNC(O)C1,-7.2 ± 0.6,33.6 ± 0.6
NCN(CN)CC=O>>N=CN(CN)CCO,-10.0 ± 0.6,47.2 ± 0.6
NCN(CN)CC=O>>C=N.NCNCC=O,+18.6 ± 0.6,57.6 ± 0.6
NCN(CN)CC=O>>NCN(/C=C/O)CN,+9.3 ± 0.6,68.7 ± 0.6
NCN(CN)CC=O>>NCN1CNC(=O)C1.[H][H],+1.3 ± 0.6,69.6 ± 0.6
C=C(CO)C(C)(Cl)CC>>C=C(CC)C(=C)CO.Cl,+16.8 ± 0.6,46.4 ± 0.6
C=C(CO)C(C)(Cl)CC>>C=C(CO)/C(C)=C\C.Cl,+17.8 ± 0.6,49.9 ± 0.6
C=C(CO)C(C)(Cl)CC>>C/C(Cl)=C(\C)CO.C=C,+24.6 ± 0.6,62.0 ± 0.6
C=C(CO)C(C)(Cl)CC>>C=CC(C)(Cl)CC.C=O,+18.5 ± 0.6,91.4 ± 0.7
C=C(CO)C(C)(Cl)CC>>C[C@]1(Cl)CCC[C@@H]1CO,-17.3 ± 0.6,105.2 ± 0.6
CC(C)(C)C[CH+]CCl>>CC(C)(C)CC[CH+]Cl,-0.8 ± 0.6,6.8 ± 0.6
CC(C)(C)C[CH+]CCl>>CCC(CCl)[C+](C)C,-16.3 ± 0.6,21.2 ± 0.6